Calculated reactions, lowest barriers found (gas phase, electronic energies; reactants and products apart; closed-shell steps only)

product, barrier, reaction energy (kcal/mol)

# CC1=C(S)C[N+]2(N)[BH2-]C12
CC12SC1C[N+]1(N)[BH2-]C21	45.0 ± 0.6	-1.4 ± 0.6
# CC(O)N(C)C=O
C/N=C/O.CC=O	27.8 ± 0.5	+26.2 ± 0.5  (loss of acetaldehyde)
C/N=C\O.C=CO	67.3 ± 0.5	+39.0 ± 0.5
C=CN(C)C=O.O	67.6 ± 0.5	+14.7 ± 0.5  (loss of water)
CO/C=N/C(C)O	75.3 ± 0.5	+18.1 ± 0.5  ([1,3] shift of a group)
# CC1=NCC(C)C=N1
C=N/C(C)=N\C=C/C	42.6 ± 0.6	+21.5 ± 0.6  (ring opening)
CC1=CN=C(C)NC1	48.7 ± 0.6	-4.2 ± 0.6  ([1,5] hydrogen shift)
CC1=N[C@H]2[C@@H](C)[C@H]2N1	66.5 ± 0.6	+9.0 ± 0.6
CC1=NC=CCN1C	70.9 ± 0.6	+5.0 ± 0.6  ([1,5] shift of a group)
# CC1CBN(C)CC1(C)C
CC1C[BH2-][N+](C)=CC1(C)C	55.8 ± 0.7	+27.1 ± 0.7  (hydrogen shift)
# NC(C#CBr)CC=O
C=CO.N=CC#CBr	43.1 ± 0.6	+28.4 ± 0.6
C=COC(Br)=C=CN	46.5 ± 0.6	+9.7 ± 0.6  ([3,3] sigmatropic shift)
O[C@H]1C[C@H](C#CBr)N1	52.9 ± 0.6	+11.5 ± 0.6
NC1=C=C(Br)OCC1	64.4 ± 0.6	+3.9 ± 0.6
C#CBr.N=CCC=O	69.0 ± 0.6	+23.0 ± 0.6
NC(C#CBr)/C=C/O	70.7 ± 0.6	+9.9 ± 0.6  ([1,3] hydrogen shift)
# CC1CN=C(C(=O)O)C1
CC1CC=NC1.O=C=O	77.9 ± 0.6	-1.7 ± 0.6  (loss of carbon dioxide)
C=NC(/C=C\C)C(=O)O	91.8 ± 0.6	+29.7 ± 0.6
C=CCC(N=C)C(=O)O	95.2 ± 0.7	+28.9 ± 0.6
CC1C=NC(=C(O)O)C1	97.8 ± 0.6	+20.5 ± 0.6  ([1,5] hydrogen shift)
CC1C=NC(=C=O)C1.O	109.5 ± 0.6	+42.3 ± 0.6  (loss of water)
# CC(F)NCO.NO/C=N/S
CC(F)N(/C=N/S)CO.NO	44.2 ± 0.8	-2.6 ± 0.8
CC(F)NCO/C=N/S.NO	55.6 ± 0.8	+1.2 ± 0.8
# CCN=C=NC(C)OSNC
CC=O.CCN=C=NSNC	56.3 ± 0.8	+13.4 ± 0.8  (loss of acetaldehyde)
CCN=C=NC(C)O.CN=S	63.4 ± 0.8	+28.5 ± 2.1
C=C.CNSOC(C)N=C=N	74.9 ± 0.8	+21.1 ± 0.8  (loss of ethylene)
# NC1=NCCC1O
N=C1NCCC1O	54.2 ± 0.5	+1.1 ± 0.5  ([1,3] hydrogen shift)
N[C@]12NCC[C@H]1O2	60.0 ± 0.5	+22.4 ± 0.5
NC1=CCC=N1.O	77.0 ± 0.5	+15.1 ± 0.5  (loss of water)
CC/N=C(/N)C=O	88.3 ± 0.5	+12.9 ± 0.5
N/C=N/CCC=O	91.9 ± 0.5	+12.0 ± 0.5
N=C=NCCCO	96.5 ± 0.5	+19.6 ± 0.5
# C1=C2SC2=NO1.NC(O)CO
N[C@H](CO)O[C@@H]1ON=C2S[C@H]21	38.1 ± 0.8	-25.7 ± 0.8  (addition)
# C=C(C)C1CN(C)CS1
CC(C)=CCN(C)C=S	46.5 ± 0.6	-4.6 ± 0.6
CC1=CCN(C)CSC1	59.1 ± 2.1	+1.4 ± 0.6  ([1,3] shift of a group)
C=C(C)CN(C)CC=S	68.0 ± 0.8	+17.9 ± 0.7
# CCP(S)CS
CC[PH]1(S)CS1	31.1 ± 0.4	+21.3 ± 0.4
CC/P=C/S.S	68.1 ± 0.4	+36.0 ± 0.4  (loss of hydrogen sulfide)
C/C=P/CS.S	70.4 ± 0.4	+38.4 ± 0.4  (loss of hydrogen sulfide)
CCCP(S)S	80.5 ± 0.5	-11.5 ± 0.4
CP(CS)CS	88.8 ± 0.4	+13.3 ± 0.4